Loss of ethane, calculated barrier (electronic energies, gas phase; closed-shell steps only; from a machine-learned potential)

(barrier; kcal/mol)
CCC(C)(O)OC(C)C → CC.CC(=O)OC(C)C: 79.4 ± 0.4
CCC(F)(S)CCF → CC.FCCC(F)=S: 80.2 ± 0.6
CCC(=O)CC(O)CC → CC.CCC1CC(=O)O1: 88.2 ± 0.4
CC[C@H](O)[C@@](C)(Cl)CC → CC.CCC(C)(Cl)C=O: 88.8 ± 0.6
CC[C@H](S)[C@@H](F)C1CC1 → CC.FC(C=S)C1CC1: 89.3 ± 2.1
CCC(O)C(C)(C)N=O → CC.CC(C)(C=O)N=O: 89.4 ± 0.6
CCC(=O)CC(O)CC → CC.CCC(=O)CC=O: 94.4 ± 0.4
CCC(C)(C)NC → CC.CN=C(C)C: 100.3 ± 0.5
CCC(N)COCO → CC.N=CCOCO: 106.6 ± 0.6